Computed reactions and their energies (electronic energies, gas phase; relative to separate molecules; products apart, ions in contact; closed-shell steps only)

# C=C(N)/C(CC)=N\O
  CC/C(N=O)=C(/C)N   energy change 3.8 ± 0.6 kcal/mol


# ClC1C=CNC1.NC(=S)N=O
  N/C([S-])=N\O[C@H]1C=[NH+]C[C@@H]1Cl   energy change -5.6 ± 0.8 kcal/mol
  N[C@H](N=O)S[C@H]1C=NC[C@H]1Cl   energy change -7.5 ± 0.8 kcal/mol
  ClC1C=C[N-]C1.[NH2+]=C(S)N=O   energy change 25.2 ± 2.1 kcal/mol
  N[C@H](N=O)S[C@H]1C=C(Cl)CN1   energy change -4.6 ± 0.8 kcal/mol


# CO[C@H]1SCO[C@@H]1C
  CO/C=C(\C)OCS   energy change 20.7 ± 0.6 kcal/mol
  C=CC(OC)SCO   energy change 14.6 ± 0.6 kcal/mol
  COCC(C)OC=S   energy change 6.0 ± 0.6 kcal/mol
  COCOC(C)C=S   energy change 16.8 ± 0.6 kcal/mol
  COC(=S)C(C)OC   energy change 3.8 ± 0.6 kcal/mol
  C/C=C(\OC)SCO   energy change 10.1 ± 0.6 kcal/mol
  C=O.CO[C@H]1S[C@@H]1C   energy change 27.0 ± 0.6 kcal/mol